Computed activation energies (gas phase, electronic energies; relative to separate molecules; closed-shell steps only)

# COB(C)C(O)CN=O
  C=NO.COB(C)C=O   barrier 1.26 ± 0.03 eV
  COB1ON(C)CC1O   barrier 1.65 ± 0.03 eV
  COB(C)C(O)/C=N/O   barrier 2.59 ± 0.03 eV

---

# C[C@H]1CN2C[C@H]12.FC1(F)CO1
  CC1C[N+]2(CC([O-])(F)F)CC12   barrier 1.08 ± 0.03 eV
  CC1C[N+]2(/C=C(\[O-])F)CC12.F   barrier 3.29 ± 0.03 eV

---

# CNC(N)(CO)CSC
  C/N=C(\CO)CSC.N   barrier 2.56 ± 0.03 eV
  C/N=C(/CO)CSC.N   barrier 2.59 ± 0.03 eV
  CN/C(=C\SC)CO.N   barrier 2.99 ± 0.03 eV

---

# C#CN1CC1Br.C=NBC
  C=C(CN=BC)N1CC1Br   barrier 1.12 ± 0.03 eV
  C#CN(B(C)N=C)C(C)Br   barrier 1.61 ± 0.04 eV

---

# C/C(=N/C=C(\F)CN)ON
  CC1=N[C@H]([C@@H](F)CN)NO1   barrier 1.70 ± 0.03 eV

---

# B/C=C(/N)O
  BCC(N)=O   barrier 1.71 ± 0.02 eV
  BC=C=O.N   barrier 2.04 ± 0.02 eV
  [BH2-]=CC(=N)[OH2+]   barrier 2.73 ± 0.02 eV

---

# C=C1SN/C1=C/C
  CC1C[C-]2[S+]3NC213   barrier 2.90 ± 0.02 eV

---

# C=C(N)N(C)CC(O)OC
  CO[C@H]1CN(C)[C@](C)(N)O1   barrier 1.11 ± 0.03 eV
  C=C(N)N(C)CC=O.CO   barrier 2.07 ± 0.03 eV
  C=C([NH-])[NH+](C)CC(O)OC   barrier 2.23 ± 0.03 eV
  COC(O)CN(C)C(C)=N   barrier 2.48 ± 0.03 eV
  C/N=C(\C)N.C=C(O)OC   barrier 2.82 ± 0.03 eV

---

# NSC1COCC=C1S
  N=S.SC1=CCOCC1   barrier 2.05 ± 0.03 eV
  NSC1COCCC1=S   barrier 2.64 ± 0.03 eV
  NS[C@H]1COC[C@@H]1C=S   barrier 2.93 ± 0.09 eV
  C=C(SN)/C(S)=C\CO   barrier 3.06 ± 0.03 eV
  S[C@H]1[C@H]2COC[C@@H]1NS2   barrier 3.24 ± 0.09 eV
  C=C[C@H](S)[C@@H](C=O)SN   barrier 3.29 ± 0.03 eV

---

# CC1(N=S)C=COC1
  C=O.Cc1ccsn1   barrier 1.95 ± 0.09 eV
  C[C@]1(N=S)C[C@H]1C=O   barrier 2.88 ± 0.09 eV
  C[C@@]12[C@H]3CO[C@@H]1SN32   barrier 4.21 ± 0.09 eV
  C=CC(C)(C=O)N=S   barrier 4.99 ± 0.09 eV

---

# C=C1C(=C=N)CC1C
  CC1=C(C#N)CC1C   barrier 1.65 ± 0.03 eV
  CC1CC2=C1CC2=N   barrier 2.29 ± 0.02 eV
  C[C@]12C[C@H]1CC2=C=N   barrier 3.54 ± 0.09 eV

---

# C=CN(N)OC.CC(S)Br
  C/C=[N+](\[NH-])OC.CC(S)Br   barrier 2.49 ± 0.03 eV
  CON(N)CCC(C)(S)Br   barrier 3.61 ± 0.03 eV